Calculated start, saddle point and product (electronic energies, gas phase; from a machine-learned potential, ±0.02 eV)

C[C+](C)CCCl → CC(C)C1C[Cl+]1

16
reactant, positions in Å
C 0.875 -0.061 -1.217
C 0.017 -0.532 -0.146
C -0.668 -1.811 -0.261
C -0.228 0.286 1.045
C 0.043 1.774 0.961
Cl -1.043 2.521 -0.231
H 1.183 -0.835 -1.911
H 0.238 0.676 -1.742
H 1.714 0.528 -0.846
H -1.033 -2.191 0.689
H -1.559 -1.554 -0.863
H -0.109 -2.547 -0.831
H 0.466 -0.183 1.772
H -1.223 0.072 1.440
H -0.155 2.236 1.923
H 1.064 2.003 0.671

16
transition state, 0.65 eV above the reactant
C 1.026 -0.105 -1.110
C 0.043 -0.479 -0.031
C -0.839 -1.675 -0.316
C -0.428 0.475 0.898
C 0.067 1.851 1.071
Cl -1.327 2.520 0.161
H 1.604 -0.979 -1.399
H 0.462 0.227 -1.982
H 1.715 0.682 -0.819
H -1.452 -1.950 0.539
H -1.495 -1.420 -1.148
H -0.234 -2.528 -0.611
H 0.634 -0.714 0.974
H -1.211 0.157 1.580
H 0.035 2.221 2.089
H 0.986 2.097 0.558

16
product, 0.43 eV relative to the reactant
C 1.117 -0.102 -0.960
C 0.176 -0.584 0.133
C -0.912 -1.518 -0.391
C -0.413 0.491 0.973
C 0.068 1.864 1.045
Cl -1.428 1.840 -0.023
H 1.515 -0.967 -1.487
H 0.590 0.509 -1.694
H 1.965 0.457 -0.571
H -1.572 -1.864 0.403
H -1.510 -1.012 -1.148
H -0.451 -2.389 -0.852
H 0.757 -1.133 0.892
H -1.101 0.189 1.756
H -0.137 2.451 1.930
H 0.920 2.150 0.445

Bond lengths, start to saddle to product (Å; atoms in order): C4–H13 1.11, 1.60, 2.00; C2–H13 2.00, 1.19, 1.10; C4–Cl6 2.70, 2.35, 1.96


C=C(Cl)CC(=O)CC → C[C@H]1C(=O)C[C@]1(C)Cl

17
reactant, positions in Å
C 2.362 -0.382 1.346
C 1.554 0.612 0.992
Cl 2.150 1.904 -0.008
C 0.113 0.748 1.363
C -0.856 0.639 0.188
O -1.842 1.337 0.149
C -0.553 -0.398 -0.865
C -1.699 -0.612 -1.834
H 1.981 -1.177 1.970
H 3.393 -0.415 1.033
H -0.076 1.701 1.852
H -0.139 -0.055 2.060
H -0.271 -1.324 -0.358
H 0.351 -0.071 -1.387
H -1.951 0.313 -2.345
H -1.433 -1.361 -2.578
H -2.592 -0.949 -1.308

17
transition state, 2.73 eV above the reactant
C 1.684 -0.654 0.768
C 1.527 0.753 0.975
Cl 2.548 1.841 0.121
C 0.149 1.178 1.301
C -0.919 0.593 0.323
O -2.091 0.721 0.654
C -0.513 -0.087 -0.884
C -1.528 -0.877 -1.636
H 1.348 -1.248 1.617
H 2.638 -0.989 0.376
H 0.029 2.260 1.299
H -0.153 0.807 2.283
H 0.823 -0.875 -0.028
H 0.357 0.290 -1.409
H -2.213 -0.204 -2.159
H -1.062 -1.528 -2.373
H -2.134 -1.475 -0.958

17
product, -0.04 eV relative to the reactant
C 1.192 -1.108 0.467
C 0.864 0.329 0.133
Cl 2.262 1.085 -0.680
C 0.309 1.119 1.343
C -1.075 0.895 0.736
O -2.185 0.879 1.183
C -0.483 0.528 -0.623
C -1.099 -0.581 -1.443
H 0.343 -1.574 0.972
H 2.053 -1.150 1.132
H 0.585 2.172 1.309
H 0.495 0.712 2.334
H 1.417 -1.677 -0.433
H -0.405 1.452 -1.202
H -2.078 -0.273 -1.801
H -0.476 -0.813 -2.306
H -1.229 -1.486 -0.853

Changing bonds at start, saddle and product (Å; atoms numbered as listed): C7–H13 1.09, 1.77, 2.92; C1–H13 3.27, 1.19, 1.09; C2–C7 2.98, 2.89, 1.56